Computed reactant, transition state and product (gas phase, no zero-point energy; machine-learned potential, ±0.6 kcal/mol)

CC/C(=C/S)C(C)=O → CC/C(C=S)=C(\C)O ([1,5] hydrogen shift)

Start (Å)
C -0.595 -0.123 -2.012
C -1.070 -0.450 -0.597
C 0.069 -0.572 0.390
C 0.583 -1.806 0.610
S 1.894 -2.345 1.597
C 0.594 0.642 1.047
C -0.107 1.954 0.791
O 1.556 0.624 1.806
H -1.439 -0.007 -2.691
H -0.013 0.798 -2.036
H 0.042 -0.921 -2.390
H -1.616 -1.395 -0.616
H -1.783 0.304 -0.262
H 0.116 -2.637 0.091
H 2.217 -1.119 2.047
H -0.246 2.137 -0.273
H -1.097 1.939 1.248
H 0.480 2.752 1.233

Saddle point (Å), 4 kcal/mol above the start
C -0.306 0.004 -2.098
C -0.890 -0.548 -0.799
C 0.118 -0.593 0.324
C 0.859 -1.737 0.512
S 2.076 -1.990 1.670
C 0.318 0.552 1.159
C -0.523 1.783 0.988
O 1.177 0.581 2.084
H -1.058 0.030 -2.887
H 0.076 1.015 -1.964
H 0.523 -0.617 -2.435
H -1.256 -1.560 -0.975
H -1.761 0.040 -0.506
H 0.650 -2.578 -0.142
H 1.782 -0.557 2.110
H -1.551 1.570 1.281
H -0.129 2.572 1.619
H -0.541 2.109 -0.050

Product (Å), -1 kcal/mol from the start
C -0.274 -0.072 -2.114
C -0.880 -0.544 -0.794
C 0.125 -0.567 0.335
C 0.916 -1.734 0.477
S 2.112 -2.073 1.573
C 0.270 0.533 1.155
C -0.548 1.776 1.012
O 1.131 0.598 2.150
H -1.012 -0.087 -2.914
H 0.112 0.944 -2.025
H 0.558 -0.712 -2.404
H -1.278 -1.552 -0.922
H -1.730 0.084 -0.531
H 0.693 -2.516 -0.247
H 1.643 -0.261 2.196
H -1.571 1.594 1.341
H -0.117 2.559 1.627
H -0.586 2.106 -0.023

Changing bonds at start, saddle and product (Å; atoms numbered as listed): S5–H15 1.34, 1.53, 1.97; O8–H15 1.88, 1.29, 1.00